Lowest calculated barriers found (gas phase, electronic energies; products apart; machine-learned potential)

Reactions of C[C@@H]1N=C(C=N)[C@H]1C

| product | reaction energy (kcal/mol) | barrier (kcal/mol) | kind |
|---|---|---|---|
| C/C=N/C(C=N)=C/C | -4.2 ± 0.6 | 32.9 ± 0.6 | ring opening |
| C/C=C/C.N#CC=N | 7.4 ± 0.6 | 67.7 ± 2.1 | retro-[2+2] cycloaddition |
| C#N.[C-]#[N+]C(C)CC | 6.7 ± 0.6 | 88.1 ± 0.6 | loss of hydrogen cyanide |
| CC1=N/C(=C\N)C1C | 1.1 ± 0.6 | 89.8 ± 0.6 | [1,5] hydrogen shift |